Calculated relative energies of isomers, kcal/mol (gas phase, electronic energies; best shapes found; ±0.6 kcal/mol)

C[C@@H]1C=NC(=O)[C@@H]1CCl  0
C=C(C(=O)Cl)C(C)C=N  16
CC(C=N)C(=C=O)CCl  26